Calculated reactions, lowest barriers found (electronic energies, gas phase; reactants and products apart; closed-shell steps only; from a machine-learned potential)

# CO/C(F)=C(/Br)C1CN1C
- C=NC/C=C(/Br)C(F)OC: Ea = 34.6 ± 0.7 kcal/mol, energy change -14.1 ± 0.7 kcal/mol
- C/N=C/C=C(/Br)C(F)OC: Ea = 76.8 ± 2.1 kcal/mol, energy change -20.8 ± 0.7 kcal/mol

# CCC12PC1=CS2
- CCC1=[PH]=C1C=S: Ea = 19.9 ± 0.5 kcal/mol, energy change -22.4 ± 0.5 kcal/mol

# CC(=O)C1(Cl)CCC1
- CC(=O)C1=CCC1.Cl: Ea = 59.2 ± 0.6 kcal/mol, energy change 20.8 ± 0.6 kcal/mol
- CC1(C(=O)Cl)CCC1: Ea = 73.4 ± 0.6 kcal/mol, energy change -5.7 ± 0.6 kcal/mol

# C=N/C(OCCF)=C(\N)Br
- C/N=C(/OCCF)C(=N)Br: Ea = 32.1 ± 0.7 kcal/mol, energy change -9.6 ± 0.7 kcal/mol
- C=CF.C=NC(=O)C(N)Br: Ea = 48.4 ± 0.8 kcal/mol, energy change -0.2 ± 0.7 kcal/mol
- C=CO/C(N=C)=C(/N)Br.F: Ea = 66.0 ± 0.7 kcal/mol, energy change 9.7 ± 0.7 kcal/mol

# C=C=Cc1ccco1.[CH2-][N+](C)=O
- CN1C/C(=C/c2ccco2)CO1: Ea = 10.8 ± 0.8 kcal/mol, energy change -45.4 ± 0.9 kcal/mol
- CN1CC/C(=C\c2ccco2)O1: Ea = 11.4 ± 0.9 kcal/mol, energy change -50.6 ± 0.9 kcal/mol
- C=C=CC1=CC(C=O)CN(C)O1: Ea = 72.0 ± 1.0 kcal/mol, energy change -17.7 ± 0.8 kcal/mol

# S=C1CCS1.S[C@@H]1O[C@H]2CN12
- S[C@]1(S[C@@H]2O[C@H]3CN32)CCS1: Ea = 38.5 ± 0.8 kcal/mol, energy change -9.1 ± 0.8 kcal/mol

# O=C=NC1=C(S)C1
- O=C/N=C1/CC1=S: Ea = 36.6 ± 0.6 kcal/mol, energy change 16.7 ± 0.5 kcal/mol
- C=C(C=S)N=C=O: Ea = 45.2 ± 0.6 kcal/mol, energy change -38.4 ± 0.5 kcal/mol
- O=C1CC(S)=C=N1: Ea = 48.9 ± 0.5 kcal/mol, energy change 21.6 ± 2.1 kcal/mol
- O=C1NC12CC2=S: Ea = 51.4 ± 0.5 kcal/mol, energy change 27.1 ± 0.5 kcal/mol
- CC(=C=S)N=C=O: Ea = 52.6 ± 0.6 kcal/mol, energy change -27.8 ± 0.5 kcal/mol
- OC1=NC12CC2=S: Ea = 58.5 ± 0.5 kcal/mol, energy change 36.4 ± 0.5 kcal/mol
- O=C/N=C1C=C\1S: Ea = 61.7 ± 0.5 kcal/mol, energy change 5.9 ± 0.5 kcal/mol
- O=C=NC1=CC1=S.[H][H]: Ea = 62.4 ± 0.5 kcal/mol, energy change 22.7 ± 0.5 kcal/mol

# CC[C@@H](C)[C@](C)(S)C(=O)C=O
- CC[C@@H](C)[C@]1(C)S[C@@H](O)C1=O: Ea = 37.1 ± 0.8 kcal/mol, energy change -3.6 ± 0.8 kcal/mol
- C/C(S)=C(/O)C=O.C=CCC: Ea = 55.1 ± 0.8 kcal/mol, energy change 29.1 ± 0.8 kcal/mol
- C=O.CC[C@@H](C)[C@]1(C)SC1=O: Ea = 62.5 ± 0.8 kcal/mol, energy change 22.2 ± 0.8 kcal/mol
- CC[C@@H](C)[C@]1(C)SOCC1=O: Ea = 72.8 ± 2.2 kcal/mol, energy change 6.0 ± 0.8 kcal/mol
- CC[C@@H](C)[C@]1(C)S[C@]1(O)C=O: Ea = 81.5 ± 0.8 kcal/mol, energy change -1.5 ± 0.8 kcal/mol